Computed reactant, transition state and product (gas phase, electronic energies; ±6 kJ/mol)

CC(C)[C@@H]1C=CCC[C@@H]1S → CC(C)[C@@H]1C[C@H]2CC[C@@H]1S2

26
reactant, positions in Å
C -1.965 1.281 0.522
C -0.984 1.099 -0.366
C -0.097 -0.121 -0.403
C -0.134 -0.820 0.963
C -1.585 -1.036 1.386
C -2.317 0.285 1.586
C 1.309 0.193 -0.939
C 2.241 -1.008 -0.818
C 1.248 0.630 -2.401
S 0.831 0.038 2.252
H -2.538 2.200 0.492
H -0.801 1.874 -1.098
H -0.536 -0.840 -1.112
H 0.363 -1.787 0.889
H -1.625 -1.634 2.296
H -2.078 -1.605 0.592
H -3.395 0.119 1.595
H -2.070 0.705 2.566
H 1.722 1.012 -0.344
H 2.450 -1.257 0.221
H 3.192 -0.796 -1.304
H 1.806 -1.883 -1.306
H 0.855 -0.177 -3.023
H 0.621 1.506 -2.556
H 2.246 0.872 -2.765
H 0.298 1.251 2.062

26
transition state, 244 kJ/mol above the reactant
C -1.708 1.391 0.922
C -0.541 1.408 0.092
C -0.027 0.015 -0.230
C 0.020 -0.668 1.153
C -1.398 -1.034 1.598
C -2.372 0.128 1.310
C 1.307 0.070 -0.983
C 2.028 -1.273 -1.008
C 1.082 0.555 -2.413
S 0.691 0.475 2.410
H -2.160 2.331 1.215
H -0.519 2.177 -0.678
H -0.746 -0.537 -0.852
H 0.631 -1.564 1.125
H -1.395 -1.232 2.670
H -1.729 -1.943 1.089
H -2.982 -0.160 0.439
H -3.069 0.293 2.128
H 1.948 0.789 -0.464
H 2.379 -1.567 -0.021
H 2.895 -1.222 -1.665
H 1.369 -2.060 -1.386
H 0.488 -0.173 -2.969
H 0.560 1.511 -2.451
H 2.032 0.676 -2.934
H 0.270 1.713 0.892

26
product, -48 kJ/mol relative to the reactant
C -1.259 1.327 1.289
C -0.730 1.285 -0.145
C -0.032 -0.096 -0.308
C -0.168 -0.747 1.080
C -1.643 -1.087 1.321
C -2.365 0.279 1.438
C 1.402 0.033 -0.825
C 2.125 -1.308 -0.867
C 1.406 0.654 -2.219
S 0.127 0.624 2.249
H -1.529 2.321 1.636
H -1.541 1.425 -0.862
H -0.586 -0.716 -1.022
H 0.502 -1.582 1.259
H -1.748 -1.657 2.241
H -2.035 -1.688 0.501
H -3.116 0.412 0.657
H -2.860 0.376 2.402
H 1.939 0.699 -0.142
H 2.285 -1.724 0.126
H 3.102 -1.200 -1.338
H 1.554 -2.035 -1.452
H 0.888 0.003 -2.926
H 0.914 1.626 -2.239
H 2.426 0.789 -2.576
H -0.007 2.087 -0.291

Changing bonds at start, saddle and product (Å; atoms numbered as listed): S10–H26 1.34, 2.00, 2.93; C1–S10 3.52, 2.97, 1.83; C2–H26 2.75, 1.18, 1.09